Calculated barriers (gas phase, electronic energies; closed-shell steps only; ±3 kJ/mol)

C=C=C1N[C@H](C)O[C@H]1C
* C=C=C(/N=C/C)C(C)O, Ea = 252 kJ/mol
* C=C=C(/N=C\C)C(C)O, Ea = 258 kJ/mol
* C=C1C(=N)C1C.CC=O, Ea = 284 kJ/mol
* C=C=C(C=C)NC(C)O, Ea = 290 kJ/mol
* C=C=C(N)C(C)OC=C, Ea = 323 kJ/mol